Calculated reactions, lowest barriers found (gas phase, no zero-point energy; products apart; closed-shell steps only; machine-learned potential)

From C=CN=C=CON

| product | barrier (kJ/mol) | reaction energy (kJ/mol) |
|---|---|---|
| C#CNC=C.N=O | 210 ± 2 | +123 ± 2 |

From C/C(=N/O)C1CCC1

| product | barrier (kJ/mol) | reaction energy (kJ/mol) |
|---|---|---|
| C/C(=[NH+]/[O-])C1CCC1 | 231 ± 2 | +44 ± 2 |
| CCC/C=C(\C)N=O | 247 ± 2 | +28 ± 2 |
| CC(N=O)C1CCC1 | 344 ± 2 | +70 ± 2 |

From CCC(C=O)/C(C)=C/CN

| product | barrier (kJ/mol) | reaction energy (kJ/mol) |
|---|---|---|
| C=C.CC(/C=C/O)=C\CN | 252 ± 3 | +130 ± 3 |
| CCC(=C/O)/C(C)=C/CN | 314 ± 3 | +26 ± 3 |
| C=C1[C@@H](CC)CO[C@@H]1CN | 326 ± 3 | +1 ± 3 |
| CC[C@@H](C=O)[C@@H](C)[C@@H]1CN1 | 340 ± 3 | +50 ± 3 |
| C=C(C)C(C=O)CC.C=N | 439 ± 3 | +92 ± 3 |

From C/C=C(/C)C1(Br)CS1

| product | barrier (kJ/mol) | reaction energy (kJ/mol) |
|---|---|---|
| C=C/C(C)=C(/Br)CS | 156 ± 3 | +2 ± 2 |
| Br.C=C/C(C)=C1\CS1 | 156 ± 3 | +89 ± 2 |
| CC1=C(Br)CSC1C | 204 ± 2 | -84 ± 2 |
| C/C=C(C)\C(Br)=C/S | 215 ± 9 | -7 ± 2 |

From CC(Cl)(CCl)C(=C=S)CN

| product | barrier (kJ/mol) | reaction energy (kJ/mol) |
|---|---|---|
| C=N.CC(Cl)(C#CS)CCl | 171 ± 3 | +170 ± 3 |
| C/C(CCl)=C(\CN)C(=S)Cl | 178 ± 3 | -3 ± 3 |
| CC(Cl)(Cl)CC(=C=S)CN | 258 ± 3 | +8 ± 3 |
| C/C(Cl)=C\Cl.NCC#CS | 276 ± 3 | +170 ± 3 |

From C=CC/C(=C(\C)F)C(C)C

| product | barrier (kJ/mol) | reaction energy (kJ/mol) |
|---|---|---|
| C=C(F)[C@@]1(C(C)C)C[C@H]1C | 186 ± 3 | +16 ± 3 |
| C=C[C@@H]1[C@H](C(C)C)[C@]1(C)F | 298 ± 3 | +25 ± 3 |
| C#C.C=C(C(C)C)C(C)F | 308 ± 3 | +167 ± 3 |
| C/C=C/C(=C(\C)F)C(C)C | 330 ± 3 | -16 ± 3 |

From C=C1NCN=C1C

| product | barrier (kJ/mol) | reaction energy (kJ/mol) |
|---|---|---|
| CC1=NCN=C1C | 280 ± 2 | -42 ± 2 |
| C=NC1(C)CC1=N | 284 ± 9 | +181 ± 2 |
| Cc1nc[nH]c1C | 302 ± 2 | -88 ± 2 |
| C=C1[N-]C[NH+]=C1C | 313 ± 2 | +151 ± 2 |
| C=C1NCNC1=C | 319 ± 2 | +55 ± 2 |

From CC/C(=C\ON)C(C)N

| product | barrier (kJ/mol) | reaction energy (kJ/mol) |
|---|---|---|
| CC/C(=C\[NH2+][O-])C(C)N | 315 ± 9 | +85 ± 3 |